Computed reactant, transition state and product (electronic energies, gas phase; ±4 kJ/mol)

C=COC(C=C)c1ccc(Cl)cc1 → O=CCC/C=C/c1ccc(Cl)cc1 ([3,3] sigmatropic shift)

Start (Å)
C -0.26 -0.33 2.72
C -0.03 0.46 1.68
C -0.62 0.25 0.32
O -1.11 1.47 -0.22
C -2.29 1.94 0.27
C -3.06 1.43 1.22
C 0.43 -0.26 -0.63
C 0.56 -1.63 -0.86
C 1.56 -2.13 -1.68
C 2.45 -1.24 -2.27
Cl 3.71 -1.84 -3.29
C 2.34 0.13 -2.07
C 1.33 0.61 -1.24
H 0.23 -0.17 3.67
H -0.95 -1.16 2.66
H 0.67 1.29 1.76
H -1.44 -0.48 0.37
H -2.57 2.85 -0.26
H -3.98 1.93 1.46
H -2.80 0.54 1.78
H -0.14 -2.32 -0.39
H 1.66 -3.19 -1.86
H 3.03 0.81 -2.54
H 1.22 1.68 -1.08

Saddle point (Å), 130 kJ/mol above the start
C -1.06 0.60 2.64
C -0.11 0.47 1.67
C -0.30 -0.42 0.61
O -1.71 0.59 -0.43
C -2.18 1.59 0.21
C -2.98 1.47 1.33
C 0.68 -0.64 -0.46
C 0.82 -1.91 -1.01
C 1.76 -2.17 -2.00
C 2.56 -1.13 -2.45
Cl 3.74 -1.42 -3.68
C 2.43 0.16 -1.93
C 1.49 0.39 -0.94
H -0.98 1.36 3.40
H -1.78 -0.19 2.80
H 0.68 1.21 1.59
H -1.00 -1.23 0.77
H -1.81 2.59 -0.05
H -3.34 2.36 1.83
H -3.44 0.52 1.56
H 0.19 -2.72 -0.66
H 1.88 -3.15 -2.42
H 3.04 0.96 -2.31
H 1.36 1.40 -0.55

Product (Å), -84 kJ/mol from the start
C -1.70 0.93 1.83
C -0.61 0.63 0.85
C -0.08 -0.59 0.67
O -2.62 3.18 -0.57
C -2.62 2.89 0.60
C -2.94 1.53 1.15
C 0.97 -0.95 -0.28
C 1.32 -2.30 -0.41
C 2.31 -2.71 -1.30
C 2.95 -1.75 -2.08
Cl 4.18 -2.24 -3.19
C 2.62 -0.41 -1.97
C 1.64 -0.02 -1.08
H -1.33 1.64 2.58
H -1.98 0.02 2.37
H -0.26 1.46 0.24
H -0.46 -1.41 1.28
H -2.35 3.65 1.36
H -3.73 1.65 1.89
H -3.29 0.89 0.35
H 0.82 -3.04 0.20
H 2.58 -3.75 -1.40
H 3.13 0.32 -2.58
H 1.39 1.03 -1.00

Changing bonds at start, saddle and product (Å; atoms numbered as listed): C3–O4 1.43, 2.02, 4.71; C1–C6 3.62, 2.48, 1.54